Computed reactions and their energies (gas phase, no zero-point energy; reactants and products apart; closed-shell steps only)

Start: C=C=C(OC#N)SC#N
  N#CSC#CCN=C=O   ΔE -115 ± 3 kJ/mol
  N#COC#CCN=C=S   ΔE 39 ± 3 kJ/mol
  C=C(C#N)C(=O)SC#N   ΔE -219 ± 3 kJ/mol
  C=C(C#N)C(=S)OC#N   ΔE -133 ± 3 kJ/mol
  C#CC(=S)OC#N.C#N   ΔE 52 ± 3 kJ/mol


Start: C=C1N2CCN12.PN1CC1N=S
  PN1C/C1=N\SCC1N2CCN12   ΔE -187 ± 9 kJ/mol
  S=NC1CN1PCC1N2CCN12   ΔE -170 ± 9 kJ/mol


Start: C=C(C)P(C)F.OCO
  CP(F)C(C)(C)OCO   ΔE -51 ± 3 kJ/mol
  CC(COCO)P(C)F   ΔE -49 ± 3 kJ/mol


Start: C1=C(C2CN2)P1.NSCCC=O
  NSCCCOP1C=C1C1CN1   ΔE -133 ± 4 kJ/mol
  NSC/C=C\O[C@]1([C@H]2CN2)CP1   ΔE -87 ± 4 kJ/mol


Start: CC(=C=O)[SiH2]O
  CC#CO[SiH2]O   ΔE 44 ± 2 kJ/mol
  CC(=C=O)[SiH]=O.[H][H]   ΔE 177 ± 2 kJ/mol
  CC1=C(O)[SiH]1O   ΔE 94 ± 2 kJ/mol


Start: CN(N=S)C1=CC1
  C[N+]1=NSC2C[C-]21   ΔE -1 ± 2 kJ/mol
  CN1NSC2C=C21   ΔE 29 ± 2 kJ/mol


Start: C[C@H]1SCC[C@@H](O)C1=O
  C[C@H]1SCC[C@H]2O[C@@]21O   ΔE 225 ± 3 kJ/mol
  CC1SCC=CC1=O.O   ΔE 59 ± 3 kJ/mol
  CC1=C(O)C(O)CCS1   ΔE 43 ± 3 kJ/mol
  CC(C=O)SC/C=C/O   ΔE 113 ± 3 kJ/mol
  C=C[C@@H](O)C(=O)[C@@H](C)S   ΔE 102 ± 3 kJ/mol
  CC1SCCC(O)=C1O   ΔE 44 ± 3 kJ/mol
  CCSC(C)C(=O)C=O   ΔE 74 ± 3 kJ/mol
  CC(C=O)SCCC=O   ΔE 79 ± 3 kJ/mol


Start: C=COC(N)OC(CC)CC
  C/C=C/CC.C=COC(N)O   ΔE 61 ± 3 kJ/mol
  C=C.CCC(CC)OC(N)=O   ΔE -78 ± 3 kJ/mol
  C=CCC[C@H](CC)O[C@H](N)O   ΔE -31 ± 3 kJ/mol


Start: CC(N)=C=C=C(C)Cl
  C=C=C=C=C(C)N.Cl   ΔE 118 ± 2 kJ/mol
  C=C([NH3+])[C-]=C=C(C)Cl   ΔE 231 ± 2 kJ/mol


Start: CN[C@]12CC=C1C[C@H]2CCl
  C=CC1=C(NC)C(CCl)C1   ΔE -175 ± 3 kJ/mol
  C=N.ClCC1CC2=C1CC2   ΔE 107 ± 3 kJ/mol


Start: COC1(O)OCCSC1=O
  COC(=O)C(=O)SCCO   ΔE -21 ± 3 kJ/mol
  CO.O=C1OCCSC1=O   ΔE 46 ± 3 kJ/mol
  COC(=O)OCCSC=O   ΔE -53 ± 3 kJ/mol
  C=O.OC1=C(O)SCCO1   ΔE 150 ± 3 kJ/mol
  CO/C(O)=C(/O)SCC=O   ΔE 92 ± 3 kJ/mol


Start: C=C/C(C)=C(/CCN)N=O
  C[C@]12C[C@H]1ON=C2CCN   ΔE -64 ± 3 kJ/mol
  C=CC(C)C(=C)N=O.C=N   ΔE 125 ± 3 kJ/mol
  C=CC(=C)/C(CCN)=N/O   ΔE -41 ± 3 kJ/mol